Reactions found by calculation (gas phase, electronic energies; reactants and products apart; ±0.6 kcal/mol)

CC(Cl)[C:1](O)=[O:2].C[BH:3]C>>C[C@@H](Cl)[C@H:1](O)[O:2][B:3](C)C
broken B3–H4; formed C1–H4, O2–B3
barrier 7 kcal/mol, reaction energy -42 kcal/mol

CC(Cl)C(=O)[OH:1].C[BH:3][CH3:2]>>CC(Cl)C(=O)[O:1][BH:3]C.[CH4:2]
broken O1–H4, C2–B3; formed O1–B3, H4–C2
barrier 26 kcal/mol, reaction energy -28 kcal/mol

C[BH:2]C.O=C(O)C(Cl)[CH3:1]>>C[B:2](C)[CH2:1]C(Cl)C(=O)O.[H:3][H:4]
broken C1–H3, B2–H4; formed C1–B2, H3–H4
barrier 36 kcal/mol, reaction energy 2 kcal/mol

C[BH:2][CH3:3].C[CH:1](Cl)C(=O)O>>C[C:1](Cl)(C(=O)O)[BH:2]C.[CH4:3]
broken C1–H4, B2–C3; formed C1–B2, H4–C3
barrier 40 kcal/mol, reaction energy -3 kcal/mol

C[BH:2]C.FC[CH2:1]CCl>>C[B:2](C)[CH:1](CF)CCl.[H:3][H:4]
broken C1–H3, B2–H4; formed C1–B2, H3–H4
barrier 33 kcal/mol, reaction energy 5 kcal/mol

C[BH:2]C.FCC[CH2:1]Cl>>C[B:2](C)[CH:1](Cl)CCF.[H:3][H:4]
broken C1–H3, B2–H4; formed C1–B2, H3–H4
barrier 35 kcal/mol, reaction energy 1 kcal/mol

C[BH:2]C.F[CH2:1]CCCl>>C[B:2](C)[CH:1](F)CCCl.[H:3][H:4]
broken C1–H3, B2–H4; formed C1–B2, H3–H4
barrier 35 kcal/mol, reaction energy 3 kcal/mol

C[BH:3][CH3:2].F[CH2:1]CCCl>>C[BH:3][CH:1](F)CCCl.[CH4:2]
broken C1–H4, C2–B3; formed C1–B3, H4–C2
barrier 39 kcal/mol, reaction energy -1 kcal/mol

C[BH:3]C.FCC[CH2:1][Cl:2]>>C[B:3](C)[Cl:2].FCC[CH3:1]
broken C1–Cl2, B3–H4; formed C1–H4, Cl2–B3
barrier 50 kcal/mol, reaction energy -39 kcal/mol

CC(Cl)[C:1](=O)[O:2]C.C[BH:3]C>>CC(Cl)[CH:1]=O.C[O:2][B:3](C)C
broken C1–O2, B3–H4; formed C1–H4, O2–B3
barrier 12 kcal/mol, reaction energy -26 kcal/mol

CO[C:1](C(C)Cl)=[O:2].C[BH:4][CH3:3]>>CO[C@:1]([C@@H](C)Cl)([O:2][BH:4]C)[CH3:3]
broken C3–B4; formed C1–C3, O2–B4
barrier 23 kcal/mol, reaction energy -31 kcal/mol

CC(Cl)C(=O)O[CH3:1].C[BH:2]C>>CC(Cl)C(=O)O[CH2:1][B:2](C)C.[H:3][H:4]
broken C1–H3, B2–H4; formed C1–B2, H3–H4
barrier 27 kcal/mol, reaction energy 2 kcal/mol

COC(=O)[CH:1](C)[Cl:2].C[BH:3]C>>COC(=O)[CH2:1]C.C[B:3](C)[Cl:2]
broken C1–Cl2, B3–H4; formed C1–H4, Cl2–B3
barrier 50 kcal/mol, reaction energy -42 kcal/mol

CC(Cl)C(=O)[O:1][CH3:2].C[BH:3][CH3:4]>>CC(Cl)C(=O)[O:1][B:3](C)[CH3:4].[CH4:2]
broken O1–C2, B3–H5, C4–H6; formed O1–B3, C2–H6, C4–H5
barrier 65 kcal/mol, reaction energy -50 kcal/mol